Calculated relative energies of isomers, kcal/mol (gas phase, electronic energies; best shapes found; machine-learned potential)

| isomer | energy |
|---|---|
| C#C[Si](C)(C)C | 0.0 |
| CC1=C[Si]1(C)C | 16.1 ± 0.4 |
| C=C1C[Si]1(C)C | 22.1 ± 0.5 |

| isomer | energy |
|---|---|
| CC1SN(CN)NCNC1=O | 0.0 |
| CC(=S)C(=O)NCNNCN | 0.4 ± 0.8 |
| C=NN(CN)SC(C)C(N)=O | 0.7 ± 0.8 |
| C[C@@H]1SN(CN)N2CN[C@]12O | 17.5 ± 0.8 |
| CC1SN(CN)[NH2+]CN=C1[O-] | 32.5 ± 0.8 |

| isomer | energy |
|---|---|
| O=CNCC=C=C=C/N=C\Br | 0.0 |
| Br/C=N\C#CC1=CCNCO1 | 6.3 ± 0.8 |
| C=NCCC(=O)C#C/N=C\Br | 9.6 ± 0.8 |

| isomer | energy |
|---|---|
| CCCBO/C=C/O | 0.0 |
| CCCBC(O)C=O | 19.6 ± 0.6 |
| CCCB[C@@H]1O[C@@H]1O | 37.0 ± 0.6 |

| isomer | energy |
|---|---|
| CC1CC=C(N(C)C)CS1 | 0.0 |
| C/C=C\C=C(/CS)N(C)C | 16.8 ± 0.7 |
| CCC/C=C(\C=S)N(C)C | 18.7 ± 0.7 |

| isomer | energy |
|---|---|
| C#CC(C)=O | 0.0 |
| CC=C=C=O | 1.6 ± 0.2 |
| O=C=C1CC1 | 6.2 ± 0.2 |
| CC1=CC1=O | 7.5 ± 0.2 |
| C#CC(=C)O | 9.3 ± 0.2 |
| C=C1C=CO1 | 14.3 ± 0.2 |
| C=C1CC1=O | 19.1 ± 0.2 |

| isomer | energy |
|---|---|
| OC1=C(F)CCCN1 | 0.0 |
| C=CCC(F)C(=N)O | 1.4 ± 0.6 |
| C=N/C(O)=C(/F)CC | 13.5 ± 0.6 |
| C=CC/C(F)=C(\N)O | 16.3 ± 0.6 |
| [O-]C1=C(F)CCC[NH2+]1 | 23.4 ± 0.6 |

| isomer | energy |
|---|---|
| CC(C)=[O+]C(C)(F)CCl | 0.0 |
| CC(C)(C)/[O+]=C(\F)CCl | 6.8 ± 0.6 |
| CC(C)C/[O+]=C(\F)CCl | 15.4 ± 0.6 |
| CC(C)(C)[OH+]/C(F)=C/Cl | 33.9 ± 0.6 |

| isomer | energy |
|---|---|
| C#CC(F)F | 0.0 |
| C=C=C(F)F | 5.2 ± 0.3 |
| FC=C=CF | 8.1 ± 0.4 |
| FC1=CC1F | 20.4 ± 0.4 |

| isomer | energy |
|---|---|
| CN1[C]N[Si@@H](C)[C@@H]1C=O | 0.0 |
| C[SiH2]C(C=O)N(C)C#N | 10.8 ± 0.6 |
| CN=C=NO/C=C\[SiH2]C | 64.3 ± 0.7 |
| C[SiH-]C(C=O)[NH+](C)C#N | 77.0 ± 0.6 |